Reactions found by calculation (electronic energies, gas phase; products apart; closed-shell steps only)

C[N:3](C)[CH:1](Cc1cccs1)[CH2:2]O>>C[NH:3]C.O/[CH:2]=[CH:1]/Cc1cccs1
broken C1–N3, C2–H4; formed N3–H4
Ea = 298 ± 4 kJ/mol, ΔE = 67 ± 4 kJ/mol

CN(C)C(C[OH:1])C[c:2]1scc[cH:3]1>>CN(C)[C@@H]1C[O:1][C@@H:3]2C=CS[C@H:2]2C1
broken O1–H4; formed O1–C3, C2–H4
Ea = 323 ± 4 kJ/mol, ΔE = 48 ± 4 kJ/mol

CN(C)C(CO)[CH2:1][c:2]1ccc[s:3]1>>CN(C)C(CO)[CH:1]=[C:2]=C/C=C\[SH:3]
broken C1–H4, C2–S3; formed S3–H4
Ea = 383 ± 4 kJ/mol, ΔE = 193 ± 4 kJ/mol

C=C[C@H](CO)C[C@H:1]1[CH2:2][O:3]1>>C=CC(CO)C[C:1]([CH3:2])=[O:3]
broken C1–H4, C2–O3; formed C2–H4
Ea = 273 ± 9 kJ/mol, ΔE = -118 ± 2 kJ/mol

C=C[C@H](CO)[CH2:1][C@H:2]1C[O:3]1>>C=CC(CO)/[CH:1]=[CH:2]/C[OH:3]
broken C1–H4, C2–O3; formed O3–H4
Ea = 275 ± 2 kJ/mol, ΔE = -41 ± 2 kJ/mol

C=C[C@H](CO)[CH2:1][C@H:2]1C[O:3]1>>C=CC(CO)/[CH:1]=[CH:2]\C[OH:3]
broken C1–H4, C2–O3; formed O3–H4
Ea = 281 ± 2 kJ/mol, ΔE = -29 ± 2 kJ/mol

C=C[C@@H:1](C[C@H]1CO1)[CH2:2][OH:3]>>C=C[C:1](CC1CO1)=[CH2:2].[OH2:3]
broken C1–H4, C2–O3; formed O3–H4
Ea = 283 ± 2 kJ/mol, ΔE = 34 ± 2 kJ/mol

C1O[C@H]1C[C@@H](C[OH:1])[CH:2]=[CH2:3]>>C1O[C@H]1C[C@H]1C[O:1][CH2:3][CH2:2]1
broken O1–H4; formed O1–C3, C2–H4
Ea = 321 ± 2 kJ/mol, ΔE = -33 ± 2 kJ/mol

C[CH:1](c1ccc(Cl)c[cH:4]1)[CH2:2][OH:3]>>C/[CH:1]=C1\C=CC(Cl)=C[CH2:4]1.[CH2:2]=[O:3]
broken C1–C2, O3–H5; formed C4–H5
Ea = 259 ± 3 kJ/mol, ΔE = 214 ± 3 kJ/mol

CC(C[OH:1])[c:2]1ccc(Cl)c[cH:3]1>>C[C@@H]1C[O:1][C@:2]12C=CC(Cl)=C[CH2:3]2
broken O1–H4; formed O1–C2, C3–H4
Ea = 350 ± 3 kJ/mol, ΔE = 169 ± 3 kJ/mol

CC(C[OH:1])c1ccc(Cl)[cH:3][cH:2]1>>C[C@@H]1C[O:1][C@@H:2]2C1=CC=C(Cl)[CH2:3]2
broken O1–H4; formed O1–C2, C3–H4
Ea = 354 ± 4 kJ/mol, ΔE = 97 ± 3 kJ/mol

C[CH:1](c1ccc(Cl)cc1)[CH2:2][OH:3]>>C[CH2:1]c1ccc(Cl)cc1.[CH2:2]=[O:3]
broken C1–C2, O3–H4; formed C1–H4
Ea = 388 ± 3 kJ/mol, ΔE = 83 ± 3 kJ/mol

OC[CH:2](Br)[CH2:1][O:3]c1cccc[cH:4]1>>C1=CC(=[O:3])[CH2:4]C=C1.OC[C:2](Br)=[CH2:1]
broken C1–O3, C2–H5; formed C4–H5
Ea = 254 ± 4 kJ/mol, ΔE = 146 ± 4 kJ/mol

Br[CH:1](COc1ccccc1)[CH2:2][OH:3]>>Br[C:1](COc1ccccc1)=[CH2:2].[OH2:3]
broken C1–H4, C2–O3; formed O3–H4
Ea = 308 ± 4 kJ/mol, ΔE = 62 ± 4 kJ/mol

OCCC[CH:1](C(F)(F)F)[CH2:2][OH:3]>>OCCC[C:1](C(F)(F)F)=[CH2:2].[OH2:3]
broken C1–H4, C2–O3; formed O3–H4
Ea = 289 ± 3 kJ/mol, ΔE = 59 ± 3 kJ/mol

OCC(C[CH2:1][CH2:2][OH:3])C(F)(F)F>>OCC(C[CH:1]=[CH2:2])C(F)(F)F.[OH2:3]
broken C1–H4, C2–O3; formed O3–H4
Ea = 311 ± 3 kJ/mol, ΔE = 49 ± 3 kJ/mol

OCCC[CH:1](CO)[C:2](F)(F)[F:3]>>OCCC[C:1](CO)=[C:2](F)F.[FH:3]
broken C1–H4, C2–F3; formed F3–H4
Ea = 320 ± 3 kJ/mol, ΔE = 129 ± 3 kJ/mol

OCC(C[CH2:1][CH2:2][OH:3])C(F)(F)F>>OCC(C[CH3:1])C(F)(F)F.[CH2:2]=[O:3]
broken C1–C2, O3–H4; formed C1–H4
Ea = 399 ± 3 kJ/mol, ΔE = 83 ± 3 kJ/mol

OCCC[CH:1](C(F)(F)F)[CH2:2][OH:3]>>OCCC[CH2:1]C(F)(F)F.[CH2:2]=[O:3]
broken C1–C2, O3–H4; formed C1–H4
Ea = 405 ± 3 kJ/mol, ΔE = 78 ± 3 kJ/mol

OCCC[CH:1]([CH2:2][OH:3])[C:4](F)(F)F>>OCCC[CH:1]([CH2:2][C:4](F)(F)F)[OH:3]
broken C1–C4, C2–O3; formed C1–O3, C2–C4
Ea = 474 ± 3 kJ/mol, ΔE = -5 ± 3 kJ/mol

CP(C)C(C[OH:1])C[c:2]1cccc[cH:3]1>>CP(C)[C@@H]1C[O:1][C@@:2]2(C=CC=C[CH2:3]2)C1
broken O1–H4; formed O1–C2, C3–H4
Ea = 292 ± 4 kJ/mol, ΔE = 94 ± 4 kJ/mol

CP(C)C(C[OH:1])C[c:2]1cccc[cH:3]1>>CP(C)[C@@H]1C[O:1][C@@H:3]2C=CC=C[C@H:2]2C1
broken O1–H4; formed O1–C3, C2–H4
Ea = 340 ± 4 kJ/mol, ΔE = 95 ± 4 kJ/mol